Calculated start, saddle point and product (gas phase, electronic energies; from a machine-learned potential, ±0.6 kcal/mol)

CC#CC(C)=C=C=S → CC1=C=C(C)SC#C1 (ring closure (ring of 6))

Reactant (Å):
C -0.46 -1.50 -2.58
C -0.23 -0.78 -1.34
C -0.05 -0.19 -0.29
C 0.18 0.54 0.90
C 0.80 1.90 0.76
C -0.14 0.03 2.09
C -0.42 -0.41 3.25
S -0.78 -0.96 4.68
H -0.93 -2.46 -2.39
H -1.10 -0.93 -3.25
H 0.49 -1.68 -3.10
H 0.17 2.53 0.13
H 0.93 2.37 1.73
H 1.77 1.82 0.26

Transition state (Å), 35.6 kcal/mol above it:
C -0.88 -2.18 -1.05
C -0.45 -1.07 -0.17
C 0.08 0.10 -0.32
C 0.49 1.16 0.52
C 1.09 2.42 0.02
C 0.25 0.84 1.85
C -0.26 -0.21 2.38
S -0.84 -1.58 1.85
H -1.32 -3.00 -0.49
H -1.62 -1.83 -1.77
H -0.03 -2.56 -1.61
H 0.40 2.90 -0.67
H 1.32 3.10 0.84
H 2.00 2.20 -0.54

Product (Å), at 32.0 kcal/mol:
C -0.88 -2.17 -0.99
C -0.48 -1.09 -0.02
C 0.08 0.09 -0.36
C 0.49 1.14 0.47
C 1.09 2.41 -0.01
C 0.23 0.78 1.78
C -0.26 -0.20 2.45
S -0.80 -1.53 1.68
H -1.33 -3.02 -0.48
H -1.60 -1.78 -1.70
H -0.01 -2.52 -1.54
H 0.40 2.90 -0.70
H 1.32 3.08 0.82
H 2.00 2.19 -0.56

Bond lengths, start to saddle to product (Å; atoms in order): C2-S8 6.04, 2.13, 1.79